Computed reactions, easiest found (electronic energies, gas phase; reactants and products apart; closed-shell steps only; from a machine-learned potential)

reaction, barrier, reaction energy (kcal/mol)
C=CN([O-])CCC(=O)C(C)=[SH+]>>C=CN(O)CCC(=O)C(C)=S,1.1 ± 2.1,-22.2 ± 2.1
C=CN([O-])CCC(=O)C(C)=[SH+]>>C=CN(O)CCC(=O)C(=C)S,25.2 ± 2.2,-20.9 ± 2.1
O=C1CC=CC1.ON1CC12CO2>>O=C1CC[C@@H](ON2C[C@]23CO3)C1,51.6 ± 0.8,-18.9 ± 0.8
CO[C@@]1(C)N=CC[Si@@H](C)O1>>CC1=NC=C[SiH](C)O1.CO,42.6 ± 0.7,10.6 ± 0.7
CO[C@@]1(C)N=CC[Si@@H](C)O1>>C=O.CC1=NCC[SiH](C)O1,46.3 ± 0.8,10.4 ± 0.7
CO[C@@]1(C)N=CC[Si@@H](C)O1>>CO/C(C)=[N+]1\CC[Si]1(C)[O-],60.0 ± 0.7,-0.3 ± 0.7
CO[C@@]1(C)N=CC[Si@@H](C)O1>>CO/C(C)=N/C=C\[SiH](C)O,62.4 ± 0.7,-2.4 ± 0.7
CC(C)/C=N\C#CCl>>C/C=C/N=C=C(C)Cl,73.8 ± 0.6,-15.2 ± 0.6
O=C=C=C1CCCC1>>OC#CC1=CCCC1,77.8 ± 0.3,16.6 ± 0.3
O=C=C=C1CCCC1>>O=C1C#CCCCC1,87.0 ± 0.3,15.0 ± 0.4
O=C=C=C1CCCC1>>O=C=C[C@@]12CC[C@@H]1C2,90.8 ± 0.3,17.3 ± 0.3
C=C1[C@@H](S)[C@]1(S)ON>>NC/C(=C\S)C(=O)S,31.6 ± 0.6,-80.5 ± 0.6
CC(C)=C=NC(Cl)(C=S)CCl>>CC(C)(C#N)S/C=C(\Cl)CCl,12.4 ± 0.8,-28.7 ± 0.8
CC(C)=C=NC(Cl)(C=S)CCl>>CC(C)(Cl)C#[N+]/C(=C/[S-])CCl,32.1 ± 0.8,5.0 ± 0.8
C[Si](C)(S)NC[SiH3]>>C[Si](C)([S-])[NH2+]C[SiH3],27.3 ± 0.5,9.5 ± 0.5
C[Si](C)(S)NC[SiH3]>>C[Si]1(C)NC[SiH2]S1.[H][H],50.8 ± 0.5,-6.8 ± 0.5
C[Si](C)(S)NC[SiH3]>>C.C[Si](=S)NC[SiH3],51.0 ± 0.5,14.6 ± 0.5
C[Si](C)(S)NC[SiH3]>>C=[NH+][Si](C)(C)[S-].[SiH4],52.5 ± 0.5,36.0 ± 0.5
C[Si](C)(S)NC[SiH3]>>CN[Si](C)(C)S[SiH3],55.0 ± 0.5,-18.2 ± 0.5
C[Si](C)(S)NC[SiH3]>>C[SiH](C)NC[SiH2]S,58.8 ± 0.5,3.8 ± 0.5
C[Si](C)(S)NC[SiH3]>>C[Si](C)(C[SiH3])NS,88.0 ± 0.5,15.6 ± 0.5
CNN1SC=C1CN.ClC1=NC=NO1>>CNN1SC=C1CNC1(Cl)NC=NO1,40.3 ± 1.0,-6.4 ± 1.0
CNN1SC=C1CN.ClC1=NC=NO1>>CNN1SC=C1CNC1(Cl)N=CNO1,41.6 ± 1.0,0.9 ± 1.0
CNN1SC=C1CN.ClC1=NC=NO1>>CNN1SC=C1[C@@H](N)[C@]1(Cl)N=CNO1,66.3 ± 1.0,-1.5 ± 1.0
ClC1CN[SiH2]CO1>>C1=COC[SiH2]N1.Cl,39.1 ± 0.5,15.3 ± 0.5
ClC1CN[SiH2]CO1>>ClCC1N[SiH2]CO1,59.0 ± 0.5,-0.2 ± 0.5
ClC1CN[SiH2]CO1>>C[Si@@H]1NC[C@H](Cl)O1,59.2 ± 0.5,-47.6 ± 0.5
ClC1CN[SiH2]CO1>>O=CCN[SiH2]CCl,59.5 ± 0.5,-2.5 ± 0.5
ClC1CN[SiH2]CO1>>Cl[C-]1C[NH2+][SiH2]CO1,75.9 ± 0.5,71.4 ± 0.5
ClC1CN[SiH2]CO1>>ClC1C[NH2+][SiH-]CO1,80.8 ± 0.5,36.2 ± 0.5
ClC1CN[SiH2]CO1>>OC[SiH2]N/C=C/Cl,81.2 ± 0.5,10.5 ± 0.5
ClC1CN[SiH2]CO1>>COC(Cl)CN=[SiH2],94.4 ± 0.5,39.7 ± 0.5
CC1CB1C=O>>CC1C[BH-]1C#[O+],6.4 ± 0.4,-30.6 ± 0.4
CC1CB1C=O>>C=C(C)BC=O,31.3 ± 0.4,-13.0 ± 0.4
CC1CB1C=O>>[OH+]=C[B-]12CC1C2,32.0 ± 0.5,3.9 ± 0.4
C=NOC#CC#CC>>C=[N+]([O-])C#CC#CC,61.3 ± 0.6,6.5 ± 0.6
C=NOC#CC#CC>>C=C=C=C=CON=C,75.9 ± 0.6,0.1 ± 0.6